Computed reactions, easiest found (gas phase, electronic energies; closed-shell steps only; ±0.6 kcal/mol)

Start: C[C@@H]1C[C@@H](O)[SiH2]C1=O

| product | reaction energy (kcal/mol) | barrier (kcal/mol) | kind |
|---|---|---|---|
| C[C@@H]1CC[Si@@H](O)C1=O | -46.2 | 55.8 |  |
| C[C@@H](C=O)C[C@H]1O[SiH2]1 | 4.2 | 69.1 |  |
| C[C@@H]1C[C@@H](O)[SiH]=C1O | 27.8 | 69.9 | [1,3] hydrogen shift |
| C[C@@H]1C[C@H]2O[C@]1(O)[SiH2]2 | 17.4 | 71.5 |  |
| C/C=C/C(O)[SiH2]C=O | 20.8 | 73.5 |  |
| CC1=C(O)[SiH2]C(O)C1 | 2.6 | 73.7 | [1,3] hydrogen shift |